Easiest reactions found, calculated (gas phase, electronic energies; relative to separate molecules; machine-learned potential, ±0.9 kcal/mol)

Reactant: CC(=O)/C=C/S.Oc1ccccc1
Product: CC1=C[C@H](S)[C@H]2C=CC(O)=C[C@H]2O1
Barrier: 41 kcal/mol
Reaction energy: 8 kcal/mol

Reactant: CC(=O)/C=C/S.Oc1ccccc1
Product: CC(=O)[C@H](C=S)[C@]1(O)C=CC=CC1
Barrier: 42 kcal/mol
Reaction energy: 12 kcal/mol

Reactant: CC(=O)/C=C/S.Oc1ccccc1
Product: CC(=O)[C@H](C=S)[C@H]1C=CC(O)=CC1
Barrier: 42 kcal/mol
Reaction energy: 14 kcal/mol